Lowest calculated barriers found (gas phase, electronic energies; reactants and products apart; closed-shell steps only)

{"reactant": "C=C(C)N(C#CC)NC", "reactions_ev": [{"product": "C=C(C)N=C=CC.C=N", "reaction_energy": -0.62, "barrier": 1.63, "error": 0.03}, {"product": "CN[N+]1=C(C)CC(C)=[C-]1", "reaction_energy": 0.27, "barrier": 1.83, "error": 0.03, "type": "ring closure (ring of 5)"}, {"product": "C=C=C=NC(=C)C.CN", "reaction_energy": 0.06, "barrier": 2.87, "error": 0.03, "type": "loss of methylamine"}, {"product": "C=C=[C-][N+](NC)=C(C)C", "reaction_energy": 1.28, "barrier": 2.94, "error": 0.03, "type": "[1,6] hydrogen shift"}]}
{"reactant": "N=C(O)CCS", "reactions_ev": [{"product": "NC(=O)CCS", "reaction_energy": -0.53, "barrier": 1.52, "error": 0.02, "type": "[1,3] hydrogen shift"}, {"product": "N#CCCS.O", "reaction_energy": 0.4, "barrier": 2.84, "error": 0.02, "type": "loss of water"}, {"product": "N=C1CCS1.O", "reaction_energy": 0.8, "barrier": 2.86, "error": 0.02, "type": "loss of water"}, {"product": "N=C=CCS.O", "reaction_energy": 1.57, "barrier": 3.66, "error": 0.02, "type": "loss of water"}, {"product": "CCS.N=C=O", "reaction_energy": 0.2, "barrier": 3.67, "error": 0.02, "type": "loss of isocyanic acid"}, {"product": "C=S.CC(=N)O", "reaction_energy": 1.12, "barrier": 3.83, "error": 0.02}, {"product": "O/N=C\\CCS", "reaction_energy": 1.8, "barrier": 5.69, "error": 0.02}]}
{"reactant": "CC(=O)NC(CO)CO", "reactions_ev": [{"product": "C/C(O)=N\\C(CO)CO", "reaction_energy": 0.54, "barrier": 2.23, "error": 0.03, "type": "[1,3] hydrogen shift"}, {"product": "CC(=N)O.O/C=C\\CO", "reaction_energy": 1.14, "barrier": 2.8, "error": 0.03}, {"product": "C=O.CC(=O)NCCO", "reaction_energy": 0.84, "barrier": 3.11, "error": 0.03, "type": "loss of formaldehyde"}, {"product": "C=C([O-])[NH2+]C(CO)CO", "reaction_energy": 1.73, "barrier": 3.26, "error": 0.03, "type": "[1,3] hydrogen shift"}, {"product": "C.O=C=NC(CO)CO", "reaction_energy": 0.73, "barrier": 3.81, "error": 0.03, "type": "loss of methane"}, {"product": "C.O=C1NC(CO)CO1", "reaction_energy": 0.02, "barrier": 3.98, "error": 0.03, "type": "loss of methane"}, {"product": "CC(=O)/N=C/CO.CO", "reaction_energy": 1.36, "barrier": 5.03, "error": 0.03, "type": "loss of methanol"}]}
{"reactant": "CSCC(=O)[C@@H]1C[C@@H]1N", "reactions_ev": [{"product": "CSC/C(O)=C/CC=N", "reaction_energy": -0.03, "barrier": 0.6, "error": 0.03}, {"product": "CSCC(=O)CCC=N", "reaction_energy": -0.39, "barrier": 1.92, "error": 0.09}, {"product": "CSC/C(O)=C1\\CC1N", "reaction_energy": 0.96, "barrier": 3.14, "error": 0.03, "type": "[1,3] hydrogen shift"}]}
{"reactant": "CN(C)C(=O)BCN", "reactions_ev": [{"product": "C=NC.NC[BH2-]C#[O+]", "reaction_energy": 1.25, "barrier": 2.21, "error": 0.02}, {"product": "C/N=C(\\BCN)OC", "reaction_energy": 0.83, "barrier": 3.08, "error": 0.03, "type": "[1,3] shift of a group"}]}
{"reactant": "C1N=NCOO1.O=C1S[C@@H]2C[C@H]12", "reactions_ev": [{"product": "O[C@@]1(N2COOC=N2)S[C@@H]2C[C@@H]21", "reaction_energy": -0.47, "barrier": 1.96, "error": 0.04, "type": "addition"}]}